Loss of hydrogen fluoride: 15 computed examples (gas phase, no zero-point energy; products apart; closed-shell steps only; from a machine-learned potential)

barrier, reaction energy in kJ/mol
C[C@@H]1OCO[C@](O)(F)C1(N)N → CC1OCOC(=O)C1(N)N.F: 179 ± 3, 42 ± 3
C=C=C(Cl)C(N)C(C)(C)F → C=C=C(Cl)C(N)=C(C)C.F: 244 ± 3, 51 ± 3
C[C@@](F)(OPN)[C@H](Cl)Br → C/C(OPN)=C(\Cl)Br.F: 207 ± 3, 80 ± 3
COC(=O)CC(=O)C(O)C(F)F → COC(=O)CC(=O)/C(O)=C\F.F: 298 ± 4, 74 ± 4
C=C(C)C(C)(F)CN → C=C(C)/C(C)=C\N.F: 245 ± 2, 43 ± 2
O=C(CO)CCF → F.O=C1CCOC1: 265 ± 2, 26 ± 2
CC#CCC(=O)C(O)F → CC#CCC(=O)C=O.F: 212 ± 3, 59 ± 3
CC1=CCOC(F)C1 → CC1=CCOC=C1.F: 215 ± 2, 69 ± 2
CP(F)C(N)S → C=PC(N)S.F: 277 ± 2, 183 ± 2
CS[C@@H]1OC=C(O)[C@@H](F)O1 → CS[C]O/C=C(/O)C=O.F: 252 ± 3, 218 ± 3
CC(=C=S)[C@@H](C)[C@@H](C)F → C=CC(C)C(C)=C=S.F: 251 ± 3, 68 ± 3
C/C(O)=C(/C)NCF → F.[CH]N/C(C)=C(\C)O: 191 ± 2, 214 ± 2
NC#CC(N)F → F.N=CC#CN: 155 ± 2, 50 ± 2
CC(=O)C(O)C(F)(F)F → CC(=O)C1OC1(F)F.F: 309 ± 3, 141 ± 3
C/C(O)=C(/C)NCF → C=N/C(C)=C(\C)O.F: 182 ± 2, 43 ± 2